Calculated reactions (gas phase, electronic energies; ±0.013 eV)

From C#CC[CH+]C1CC1
  C#CC[C@@H]1C[C@H]1[CH2+]   barrier 0.28 eV
  C#CC[CH+]/C=C\C   barrier 1.47 eV